Calculated relative energies of isomers, kcal/mol (gas phase, electronic energies; best shapes found; ±0.8 kcal/mol)

C[Si@]1(Cl)C[C@@]2(O)S[C@@]2(SN)O1  0.0
C[Si@H]1CC(=O)[C@@](SN)(SCl)O1  36.7
C[Si@H]1C=C(O)[C@@](SN)(SCl)O1  39.7
C[Si@H]1C[C@]2(O)NS[C@]2(SCl)O1  45.5